Computed reactions and their energies (gas phase, no zero-point energy; products apart; closed-shell steps only; machine-learned potential, ±0.7 kcal/mol)

Reactions of C[Si](C)(C)N1CC1C(N)=O
  C[Si](C)(C)N1CC1C(=N)O   reaction energy +13 kcal/mol
  C[Si](C)(C)N1C/C1=C(/N)O   reaction energy +39 kcal/mol
  C[Si](C)(C)[NH+]1[CH-]C1C(N)=O   reaction energy +48 kcal/mol
  C[Si](C)(C)/N=C\C=C(\N)O   reaction energy +7 kcal/mol
  C[Si](C)(C)N1CC1.N=C=O   reaction energy +22 kcal/mol

* * *

Reactions of CC(=O)OC1CN1N
  CC(=O)OC/C=N\N   reaction energy -20 kcal/mol
  CC(=O)O/C(C)=N\N   reaction energy -27 kcal/mol
  CC(=O)OC1[CH-]N1[NH3+]   reaction energy +61 kcal/mol
  CC(=O)CN(N)C=O   reaction energy -24 kcal/mol
  CC(=O)OCCN=N   reaction energy -14 kcal/mol
  CC(=O)O.NN1C=C1   reaction energy +53 kcal/mol
  C=C(O)OC1CN1N   reaction energy +26 kcal/mol

* * *

Reactions of C#CC1CN1c1ccccc1
  C1=CC2=N[C@H]3CC3=C[C@H]2C=C1   reaction energy +6 kcal/mol
  C1=C[C@H]2C3=C[C@@H]1C=C2N1C[C@H]31   reaction energy +62 kcal/mol
  C=C1[C@H]2[C@@H]1N2c1ccccc1   reaction energy +19 kcal/mol

* * *

Reactions of COCC1CN1c1ccco1
  CO/C=C\C/N=C1\CC=CO1   reaction energy -9 kcal/mol
  CO/C=C/C/N=C1\CC=CO1   reaction energy -9 kcal/mol
  C=CC/N=C1/OC=CC1OC   reaction energy -4 kcal/mol
  CO/C=C\CNc1ccco1   reaction energy -14 kcal/mol
  COC[C@]12CN1[C@]21C=CCO1   reaction energy +25 kcal/mol